Isomers, calculated energies in kJ/mol (electronic energies, gas phase; best shapes found)

CC(=N)CNS  0
C=C(N)CNS  19 ± 2
CC1(N)CN1S  66 ± 2
[CH2-]/[N+](S)=C(/C)N  177 ± 2

CC(=O)OCN(C=O)CC=O  0
CC(=O)OCN(C=O)/C=C/O  45 ± 3
CC1(O)OC=CN(C=O)CO1  68 ± 3

C[C@H]1[SiH2][C@@H](C)[C@H]1O  0
C=C[C@H](O)[C@H](C)[SiH3]  23 ± 2
C[C@H]1O[C@@H]1[C@H](C)[SiH3]  55 ± 2

NCCN(C=O)Cc1ccncc1  0
OC1NCCN1Cc1ccncc1  42 ± 4
NC[C@H]1[C@H]2C=NCC=C2CN1C=O  73 ± 4
O=CN1CCN[C@H]2C=NC=C[C@@H]2C1  94 ± 4
C=C1C=CN=CC1O/C=N/CCN  201 ± 4